Calculated reactions and barriers (gas phase, electronic energies; relative to separate molecules; products apart, ions in contact; closed-shell steps only)

ClC[CH2:1][F:2].O[OH:3] → O[O:3][CH2:1]CCl.[FH:2] (exchange): broken C1–F2, O3–H4; formed C1–O3, F2–H4; reaction energy -6.0 ± 0.4 kcal/mol, activation energy 61.0 ± 0.5 kcal/mol

* * *

O[OH:3].[CH3:1][Cl:2] → O[O:3][CH3:1].[ClH:2] (exchange): broken C1–Cl2, O3–H4; formed C1–O3, Cl2–H4; reaction energy 1.0 ± 0.3 kcal/mol, activation energy 59.6 ± 0.3 kcal/mol

O[OH:3].[CH3:1][Cl:2] → [CH4:1].[Cl-:2].[OH+]=[O:3] (loss of chloride): broken C1–Cl2, O3–H4; formed C1–H4; reaction energy 66.9 ± 2.0 kcal/mol, activation energy 85.5 ± 2.0 kcal/mol

* * *

FC(F)(F)[CH2:1][Cl:2].[SH2:3] → FC(F)(F)[CH2:1][SH:3].[ClH:2] (exchange): broken C1–Cl2, S3–H4; formed C1–S3, Cl2–H4; reaction energy -5.1 ± 0.5 kcal/mol, activation energy 70.7 ± 0.5 kcal/mol